Computed reactions, easiest found (gas phase, no zero-point energy; reactants and products apart; closed-shell steps only)

reaction, reaction energy, barrier (kcal/mol)
CN(/C=C/c1ccc(Cl)cc1)CCO >> CN1[C@@H](/C=C2/C=CC(Cl)=CC2)[C@@H]1CO  39.9 ± 1.0  87.8 ± 1.0
CN(/C=C/c1ccc(Cl)cc1)CCO >> C=O.CN(C)/C=C/c1ccc(Cl)cc1  20.5 ± 1.0  100.1 ± 1.0
COC1C=COCO1 >> C=O.CO/C=C/C=O  19.0 ± 0.3  34.0 ± 0.3
COC1C=COCO1 >> C1=COCOC1.C=O  19.3 ± 0.3  56.0 ± 0.4
C[C@@H]1[C@H](F)O[C@@]1(N)OC(Cl)Cl >> CC(C=O)C(=N)OC(Cl)Cl.F  1.9 ± 0.8  25.1 ± 0.8
CCN(C)/C=C\S(C)=O >> CCO[S+](C)/C=C\[N-]C  20.1 ± 0.6  79.9 ± 0.6
CCN(C)/C=C\S(C)=O >> CC[N-]/C=C\[S+](C)OC  20.7 ± 0.6  85.3 ± 0.7
CN(C)[SiH2]F.O=CC1=CNC1 >> CN(C)[SiH](F)OC=C1CNC1  -44.9 ± 0.8  19.3 ± 0.8
CN(C)[SiH2]F.O=CC1=CNC1 >> CN(CC1NC/C1=C/O)[SiH2]F  -17.0 ± 0.8  48.1 ± 0.8
CO[C@@]1([SiH3])[C@H](C)N[C@@H](C)[C@H]1N >> C.CO[C@@]1([SiH3])C=N[C@@H](C)[C@H]1N  12.1 ± 0.8  79.6 ± 2.1
CO[C@@]1([SiH3])[C@H](C)N[C@@H](C)[C@H]1N >> CCN[C@@H](C)[C@@]([SiH3])(C=N)OC  12.9 ± 0.8  101.4 ± 0.8
C/C=C(\Cl)N1NS1.N=C(O)CO >> C=C[C@@](Cl)(N1NS1)[C@@](N)(O)CO  -7.3 ± 0.8  37.3 ± 0.8
N#CO[C@@]12C[C@@H]1[C@H]2N >> N#CO[C]C/C=C\N  16.4 ± 0.6  22.5 ± 0.6
N#CO[C@@]12C[C@@H]1[C@H]2N >> NC(N=C=O)C1=CC1  -25.2 ± 0.6  28.3 ± 0.6
N#CO[C@@]12C[C@@H]1[C@H]2N >> C=C(/C=C/N)OC#N  -40.0 ± 0.6  33.1 ± 0.6
N#CO[C@@]12C[C@@H]1[C@H]2N >> N#COC1(C=N)CC1  -28.4 ± 0.6  37.8 ± 0.6
N#CO[C@@]12C[C@@H]1[C@H]2N >> N=C=O.NC1C2=C1C2  31.6 ± 0.6  48.9 ± 0.6
N#CO[C@@]12C[C@@H]1[C@H]2N >> N=C=O.N[C@H]1C2=C[C@@H]21  13.4 ± 0.6  60.5 ± 0.6